Lowest calculated barriers found (electronic energies, gas phase; reactants and products apart)

Reactions of C=C1CC2=NSC(O1)C2=O
* C=C([O-])CC1=N[S+]=CC1=O, barrier 77 ± 3 kJ/mol; ΔE -40 ± 9 kJ/mol
* C=C1O[C@H]2SN3C(=C2O)[C@H]13, barrier 333 ± 9 kJ/mol; ΔE +134 ± 3 kJ/mol

Reactions of C=C(C)/C(=C/C)N(O)CO
* C=C(C)/C(CC)=N\O.C=O, barrier 149 ± 3 kJ/mol; ΔE +20 ± 3 kJ/mol
* C=C/C(=N/CO)C(=C)C.O, barrier 183 ± 3 kJ/mol; ΔE -104 ± 3 kJ/mol
* C=C(C)/C(=C/C)NO.C=O, barrier 187 ± 3 kJ/mol; ΔE +72 ± 3 kJ/mol
* C/C=C1\N(O)COC1(C)C, barrier 219 ± 3 kJ/mol; ΔE -56 ± 3 kJ/mol
* C=C(C)C1(CC)ON1CO, barrier 286 ± 3 kJ/mol; ΔE +5 ± 3 kJ/mol

Reactions of C=C=C(/C(=C/C)CO)C(S)Cl
* C=C=C(C=S)/C(=C/C)CO.Cl, barrier 152 ± 3 kJ/mol; ΔE +50 ± 3 kJ/mol

Reactions of CC(=C=O)C1(Cl)NCS1
* CC(=C=O)C1=NCS1.Cl, barrier 42 ± 3 kJ/mol; ΔE +14 ± 3 kJ/mol
* CC1=C(Cl)NCSC1=O, barrier 99 ± 3 kJ/mol; ΔE -140 ± 3 kJ/mol
* CC(=C=O)/C(Cl)=[NH+]\C[S-], barrier 124 ± 3 kJ/mol; ΔE +88 ± 3 kJ/mol
* CC(=C=O)/C(Cl)=[NH+]/C[S-], barrier 129 ± 3 kJ/mol; ΔE +88 ± 3 kJ/mol
* C=[NH+]C([S-])(Cl)C(C)=C=O, barrier 134 ± 3 kJ/mol; ΔE +83 ± 3 kJ/mol
* C=[NH+]C1(Cl)SC([O-])=C1C, barrier 140 ± 3 kJ/mol; ΔE +78 ± 3 kJ/mol

Reactions of C=C1CCC1=O.CNC(F)C=O
* CN[C@H](F)[C@H]1OCC2=C(CC2)O1, barrier 123 ± 4 kJ/mol; ΔE -19 ± 4 kJ/mol
* CN/C(F)=C\OCC1CCC1=O, barrier 175 ± 4 kJ/mol; ΔE -28 ± 4 kJ/mol
* CNC(F)C(=O)OC1=C(C)CC1, barrier 186 ± 4 kJ/mol; ΔE -102 ± 4 kJ/mol
* CNC(F)C(=O)CC1=C(O)CC1, barrier 208 ± 4 kJ/mol; ΔE -87 ± 4 kJ/mol
* CN([C@H](F)C=O)[C@@]1(C)CCC1=O, barrier 244 ± 4 kJ/mol; ΔE -70 ± 4 kJ/mol

Reactions of C=NCNC.CC(=C=S)C1=NOO1
* CN/C=N\CC(C)(C=S)C1=NOO1, barrier 166 ± 4 kJ/mol; ΔE -128 ± 4 kJ/mol